Computed activation energies (gas phase, no zero-point energy; closed-shell steps only; ±2 kJ/mol)

C[C:3]1(C)C(=[CH2:1])C(Br)C[BH:2]1>>C[C:3](C)=C1C(Br)C[BH:2][CH2:1]1
broken B2–C3; formed C1–B2
barrier 87 kJ/mol

C=C1C(C)(C)B[CH2:3][CH:1]1[Br:2]>>C=C1C(C)(C)B[CH:3]=[CH:1]1.[BrH:2]
broken C1–Br2, C3–H4; formed Br2–H4
barrier 168 kJ/mol

* * *

C/C(=C(/N)C#[CH:2])[OH:1]>>CC(C(N)=C=[CH2:2])=[O:1]
broken O1–H3; formed C2–H3
barrier 314 kJ/mol

C#C/C(N)=[C:2](\[CH3:1])[OH:3]>>C#CC(N)=[C:2]=[CH2:1].[OH2:3]
broken C1–H4, C2–O3; formed O3–H4
barrier 374 kJ/mol

* * *

O=[C:1]1[CH2:2][C:3]1(Cl)SCl>>ClS[C:3](Cl)=[CH2:2].[O+]#[C-:1]
broken C1–C2, C1–C3
barrier 74 kJ/mol

O=[C:1]1[CH2:2][C:3]1(SCl)[Cl:4]>>O=[C:1]([C:3](SCl)=[CH2:2])[Cl:4]
broken C1–C2, C3–Cl4; formed C1–Cl4
barrier 124 kJ/mol